Isomers, calculated energies in kJ/mol (electronic energies, gas phase; best shapes found; machine-learned potential)

isomer,energy
CC1=C[C@@]2(C)O[C@H]2CN1,0
CC=C=C(C)C(O)C=N,77 ± 3
CC1=C=C(C)C(O)CN1,120 ± 3

---

isomer,energy
COC(=O)CCC(=O)S,0
COC(=O)CCC(O)=S,14 ± 3
COC1(O)CCC(=S)O1,59 ± 3
COC(=O)C/C=C(/O)S,79 ± 3
CO/C(O)=C\CC(=O)S,119 ± 3
COC1=CCC(O)(S)O1,136 ± 3

---

isomer,energy
C/C(N)=C(\C#N)C=S,0
CC1NSC=C1C#N,61 ± 2
CC(=N)C(C#N)C=S,90 ± 2
C/C=N/S/C=C/C#N,105 ± 2
CC(C#N)(C=N)C=S,106 ± 2
C/C=N\S/C=C/C#N,107 ± 2
C[C@@H]1N=[S+][CH-][C@@H]1C#N,158 ± 2

---

isomer,energy
N=C(S)C#CCl,0
ClC1=C=CNS1,29 ± 2
[S-]/[NH+]=C/C#CCl,66 ± 2
ClC#CC1NS1,89 ± 2
ClC1=[C-]C2S[NH+]12,344 ± 2

---

isomer,energy
CC1=NCC[C@@]1(F)[C@H](F)CO,0
C=C1NCC[C@@]1(F)[C@H](F)CO,35 ± 3
[CH-]=C1[NH2+]CC[C@@]1(F)[C@H](F)CO,317 ± 3

---

isomer,energy
Cc1ccc(C(=O)CCC=O)cc1,0
CC1=CCC2(C=C1)OC=CCC2=O,141 ± 2
CC1=C[C@@H]2O[C@H]3CCC(=O)C2=C[C@@H]13,238 ± 2

---

isomer,energy
NC1=C(CCl)C(F)OCO1,0
N=C=C(CCl)C(F)OCO,120 ± 3
[NH-]C1=C(CCl)C(F)OC[OH+]1,259 ± 3

---

isomer,energy
O[C@@H]1BSCO[C@@H]1S,0
OC1[BH2-][S+]2COC1S2,58 ± 2
[BH3-][S+]1COC(C=O)S1,146 ± 2

---

isomer,energy
CSC(=O)CCC(=O)C(F)(F)F,0
CSC(=O)C/C=C(\O)C(F)(F)F,16 ± 4
CSC1=CCC(O)(C(F)(F)F)O1,47 ± 4
CSC1(O)CC=C(C(F)(F)F)O1,61 ± 4
CS/C(O)=C/CC(=O)C(F)(F)F,85 ± 4

---

isomer,energy
N#CN1OCCC1=O,0
N#COC1=NOCC1,67 ± 2
N#CN1OCC=C1O,92 ± 2
O=C1CCON=C=N1,115 ± 2
N=C=NOCC=C=O,125 ± 2